Isomers by computed energy, kcal/mol (gas phase, no zero-point energy; best shapes found; ±0.6 kcal/mol)

isomer,energy
Cc1nc(C(F)(F)F)cn1C,0.0
Cn1[c-][n+](C)cc1C(F)(F)F,36.0
[C-]#[N+]C(C)(/C=N/C)C(F)(F)F,44.9
[C-]#[N+]C(C)/C(=N/C)C(F)(F)F,49.2
C/N=C1\C(C(F)(F)F)=CN1C,57.1
CN1[C]C(C(F)(F)F)N(C)[C]1,84.4
CN1[C][NH+](C)[C-]=C1C(F)(F)F,107.9

---

isomer,energy
C=C=C(C=N)CO,0.0
C=C=C(O)CC=N,3.2
N=CCC#CCO,7.5
N=CC/C=C1\CO1,13.7
NC1CC1=C=CO,26.9

---

isomer,energy
C[C@H]1CN[C@H]2CS[C@@]12C=S,0.0
CCCNC1=C(C=S)SC1,3.9
CCCNC1CSC1=C=S,23.5
CCC/[NH+]=C/CSC#C[S-],35.5

---

isomer,energy
N=C(F)CC(Cl)=C=S,0.0
C/N=C(\F)SC#CCl,28.6
C/N=C(/F)SC#CCl,28.9
FC(=S)CNC#CCl,31.3
FC1(SC#CCl)CN1,44.6

---

isomer,energy
CC[C@H]1O[C@@H]2CN=C[C@H]12,0.0
C=NC/C(C=O)=C\CC,4.7
C=NCC1=COC1CC,28.8

---

isomer,energy
O=C1SC(=C=S)N1O,0.0
O=NC(=O)SC#CS,25.5
[O-][N+]1=C(O)SC1=C=S,25.6
[O+]#CN(O)C([S-])=C=S,41.6